Addition, calculated (gas phase, electronic energies; relative to separate molecules; closed-shell steps only; from a machine-learned potential, ±0.5 kcal/mol)

barrier in kcal/mol
C=CCC#N.F → N#CCCCF: 51.2
C=CB(O)O.CNC → CC(B(O)O)N(C)C: 51.5
C=CCc1ccccc1.F → C=CCC1(F)C=CCC=C1: 66.0
CC(S)=C(O)O.N#CNO → CC(S)(N[C]NO)C(=O)O: 37.5
C=CCOC.[SiH4] → COCC(C)[SiH3]: 52.1
C=CCO.NO → CC(CO)ON: 45.0
C=COC(C)=O.CNC → C=COC(C)(O)N(C)C: 31.9
C=Cc1ccccc1.CC(=O)O → C=CC1=CC(CC(=O)O)C=CC1: 72.8
C=CC(=C)C.CBC → C=C(C)C(C)B(C)C: 4.7
C#CC=C.S → C=CC(=C)S: 49.5